Computed reactions and their energies (gas phase, electronic energies; products apart; closed-shell steps only; machine-learned potential, ±0.6 kcal/mol)

# CC1(C)CNC=C1Br
→ CC1(C)CN[C]C1Br: reaction energy +26.7 kcal/mol  ([1,2] hydrogen shift)
→ CC1(C)CC1(Br)C=N: reaction energy +16.2 kcal/mol  ([1,3] shift of a group)
→ C.CC1=C(Br)C=NC1: reaction energy +8.9 kcal/mol  (loss of methane)
→ C=[NH+][CH-]C(Br)=C(C)C: reaction energy +38.1 kcal/mol  (ring opening)
→ C[C@]12CNC[C@@]1(Br)C2: reaction energy +9.0 kcal/mol
→ C=N/C=C(/Br)C(C)C: reaction energy +13.0 kcal/mol


# C=C1CCCCC1Cl
→ C=C1C=CCCC1.Cl: reaction energy +15.4 kcal/mol  (loss of hydrogen chloride)
→ C=CCC/C(C)=C/Cl: reaction energy +22.3 kcal/mol
→ C=CCC(Cl)C(=C)C: reaction energy +21.4 kcal/mol
→ C=C1CCCC1CCl: reaction energy +6.2 kcal/mol
→ Cl[C@H]1CCC[C@H]2C[C@H]21: reaction energy +9.2 kcal/mol
→ C[C@]12CC[C@H]1C[C@@H]2Cl: reaction energy +29.2 kcal/mol